Calculated start, saddle point and product (electronic energies, gas phase; from a machine-learned potential, ±2 kJ/mol)

C#CC(=C)OC(C)N → C#CC(C)=O.CC=N

Reactant (Å):
C 0.0 -2.9 -0.5
C 0.4 -1.9 0.1
C 0.9 -0.7 0.8
C 1.5 -0.8 2.0
O 0.7 0.5 0.2
C -0.4 0.7 -0.7
C -0.2 2.1 -1.2
N -1.7 0.5 -0.1
H -0.3 -3.7 -1.1
H 1.8 0.0 2.5
H 1.7 -1.8 2.4
H -0.3 -0.1 -1.5
H -1.0 2.2 -2.0
H 0.7 2.2 -1.6
H -0.4 2.8 -0.4
H -1.8 1.1 0.7
H -1.8 -0.5 0.3

Transition state (Å), 143 kJ/mol above it:
C 1.0 -3.1 -1.1
C 1.0 -2.1 -0.4
C 1.1 -0.9 0.3
C 0.6 -0.9 1.7
O 1.3 0.2 -0.3
C -0.9 0.9 -0.5
C -0.6 2.2 -1.0
N -1.3 0.6 0.7
H 1.0 -4.0 -1.7
H 0.9 -0.1 2.3
H 0.5 -1.9 2.1
H -0.9 0.0 -1.2
H -1.5 2.5 -1.7
H 0.3 2.2 -1.6
H -0.6 3.0 -0.2
H -1.2 1.4 1.3
H -0.7 -0.3 1.2

Product (Å), at 13 kJ/mol:
C 0.8 -2.8 -1.1
C 1.0 -1.8 -0.4
C 1.3 -0.7 0.5
C 0.9 -0.9 1.9
O 1.8 0.3 0.0
C -1.3 0.8 -0.7
C -0.8 2.1 -1.2
N -1.8 0.6 0.5
H 0.6 -3.6 -1.7
H 1.2 0.0 2.5
H 1.4 -1.8 2.3
H -1.3 -0.1 -1.4
H -1.3 2.4 -2.1
H 0.2 1.9 -1.5
H -0.9 2.9 -0.5
H -1.7 1.4 1.0
H -0.2 -1.0 2.0

Bond lengths, start to saddle to product (Å; atoms in order): O5-C6 1.45, 2.31, 3.23; N8-H17 1.01, 1.20, 2.69; C4-H17 3.74, 1.54, 1.09